Calculated barriers (gas phase, electronic energies; relative to separate molecules)

**CCC#CC(CC)OC**
1. C=O.CCC=C=CCC; barrier 2.12 ± 0.02 eV
2. C=C.CCC=C=COC; barrier 2.70 ± 0.02 eV
3. CCC=C=C(CC)OC; barrier 2.90 ± 0.02 eV
4. CC=C=C=CCC.CO; barrier 3.08 ± 0.02 eV
5. CCC1C=C(OC)CC1; barrier 3.28 ± 0.02 eV
6. CCC1=C(OC)C1CC; barrier 3.75 ± 0.09 eV

---

**C#CC(S)N=N.C#CCNF**
1. C=C(C=C=C(S)N=N)CNF; barrier 1.61 ± 0.03 eV